Computed reactions, easiest found (gas phase, electronic energies; relative to separate molecules; ±2 kJ/mol)

product, barrier, reaction energy (kJ/mol)

# C=NCSCN.N=C=NCCF
C=NCN/C(=N/CCF)SCN	148	-97
# OC1=C2CNC2CO1
O=C1OC[C@@H]2NC[C@H]12	176	-164
O=C(O)[C@@]12CN[C@@H]1C2	178	-107
O=C=C1CNC1CO	210	-11
[O-]C1=C2C[NH2+]C2CO1	214	51